Loss of hydrogen chloride: 10 computed examples (gas phase, electronic energies; products apart; closed-shell steps only)

(reaction energy, barrier; kcal/mol)
CO/C(=C\S)C(N)(S)Cl | CO/C(=C\S)C(N)=S.Cl | -6.4 ± 0.6 | 8.8 ± 0.6
C=C(C)C(N)(Cl)OCO | C=C(C)C(=N)OCO.Cl | 5.7 ± 0.6 | 17.1 ± 0.6
CC/C(CCl)=C(\C)O | C=C(CC)C(C)=O.Cl | 5.6 ± 0.6 | 18.3 ± 0.6
CC(Cl)(C#N)NCO | C/C(C#N)=N/CO.Cl | 12.2 ± 0.6 | 27.7 ± 0.6
N=CC/N=N\C(O)Cl | Cl.N=C/C=N/N=C/O | -11.7 ± 0.6 | 34.9 ± 0.6
C#C[C@@](C)(O)[C@@](Cl)(CN)N=N | C#CC(C)(O)/C(=C\N)N=N.Cl | 18.2 ± 0.8 | 56.2 ± 0.8
CN1CC(P)(Cl)C1=O | CN1CC(=P)C1=O.Cl | 16.2 ± 0.6 | 57.5 ± 0.6
ClC#CC1(Cl)CC1 | Cl.ClC#CC1=CC1 | 37.9 ± 0.5 | 69.1 ± 0.5
C=C1C=NC=C(Cl)C1 | C=C1C=C=CN=C1.Cl | 57.8 ± 2.1 | 92.4 ± 0.6
CSSCc1ccc(Cl)cc1 | CSSCc1cc#ccc1.Cl | 78.3 ± 0.8 | 104.4 ± 0.8